Substituent effects on [R]C#C with ozone ([3+2] cycloaddition), computed (gas phase, no zero-point energy; relative to separate molecules; lowest routes found; machine-learned potential)

R = bromo: C#CBr.O=[O+][O-] → BrC1=COOO1

R,barrier / kcal/mol,reaction energy / kcal/mol
propargyl,7.3 ± 0.4,-64.7 ± 0.5
carbamoyl,7.5 ± 0.6,-66.4 ± 0.6
carboxymethyl,7.6 ± 0.4,-64.5 ± 0.4
methylsulfonyl,7.8 ± 0.6,-64.9 ± 0.6
allyl,7.8 ± 0.5,-63.4 ± 0.3
H,8.4 ± 0.2,-62.3 ± 0.2
bromo,9.7 ± 0.4,-63.4 ± 0.4